Calculated reaction path (gas phase, electronic energies; machine-learned potential, ±3 kJ/mol)

O=C(CO)C([O-])c1cccs1 → O=C(CO)C(O)c1[c-]ccs1 ([1,4] hydrogen shift)

18
reactant, positions in Å
C -1.352 -2.292 -0.154
C -1.455 -0.838 -0.579
O -2.483 -0.198 -0.457
C -0.162 -0.226 -1.173
O 0.810 -1.133 -1.423
O -0.748 -3.069 -1.156
C 0.310 0.841 -0.181
C 1.521 0.831 0.450
C 1.720 1.954 1.304
C 0.653 2.808 1.301
S -0.598 2.238 0.270
H -0.771 -2.306 0.783
H -2.357 -2.662 0.059
H -0.526 0.327 -2.065
H 0.031 -2.461 -1.411
H 2.218 0.029 0.266
H 2.611 2.120 1.892
H 0.532 3.725 1.854

18
transition state, 108 kJ/mol above the reactant
C -1.216 -2.102 0.006
C -1.448 -0.816 -0.769
O -2.561 -0.377 -0.978
C -0.198 -0.089 -1.245
O 0.915 -0.927 -1.349
O -0.531 -3.047 -0.795
C 0.196 0.937 -0.182
C 1.434 0.754 0.357
C 1.678 1.796 1.312
C 0.649 2.693 1.452
S -0.676 2.300 0.420
H -0.648 -1.857 0.911
H -2.184 -2.516 0.284
H -0.451 0.403 -2.192
H 0.235 -2.526 -1.120
H 1.580 -0.387 -0.523
H 2.589 1.896 1.890
H 0.589 3.554 2.101

18
product, 99 kJ/mol relative to the reactant
C -1.156 -2.036 0.041
C -1.411 -0.786 -0.783
O -2.531 -0.378 -1.018
C -0.176 -0.044 -1.266
O 0.905 -0.932 -1.485
O -0.600 -3.054 -0.780
C 0.272 0.908 -0.173
C 1.484 0.745 0.433
C 1.624 1.802 1.402
C 0.566 2.671 1.494
S -0.687 2.258 0.391
H -0.485 -1.780 0.866
H -2.105 -2.397 0.430
H -0.442 0.480 -2.188
H 0.180 -2.625 -1.168
H 1.570 -0.594 -0.802
H 2.496 1.926 2.036
H 0.448 3.523 2.147

Changing bonds at start, saddle and product (Å; atoms numbered as listed): C8-H16 1.08, 1.45, 1.82; O5-H16 2.49, 1.19, 1.01


CCC1(C)CSC1 → C=C(C)CC.C=S (retro-[2+2] cycloaddition)

19
reactant, positions in Å
C -1.528 0.290 1.415
C -0.655 -0.701 0.656
C 0.360 -0.067 -0.295
C 1.302 0.880 0.425
C -0.340 0.557 -1.527
S 0.019 -0.915 -2.554
C 1.083 -1.181 -1.089
H -2.285 -0.236 1.994
H -0.943 0.893 2.107
H -2.045 0.969 0.736
H -0.103 -1.319 1.370
H -1.284 -1.378 0.073
H 0.770 1.746 0.816
H 2.075 1.241 -0.255
H 1.792 0.376 1.260
H 0.168 1.441 -1.908
H -1.402 0.764 -1.414
H 2.125 -0.952 -1.306
H 1.006 -2.181 -0.665

19
transition state, 253 kJ/mol above the reactant
C -1.730 -0.080 1.053
C -0.518 -0.899 0.635
C 0.556 -0.140 -0.153
C 1.088 1.088 0.580
C -0.204 0.546 -1.559
S -1.303 -0.504 -2.378
C 1.615 -0.980 -0.625
H -2.427 -0.710 1.603
H -1.453 0.747 1.707
H -2.260 0.317 0.188
H -0.033 -1.308 1.525
H -0.840 -1.749 0.031
H 0.295 1.794 0.815
H 1.834 1.603 -0.025
H 1.560 0.782 1.514
H 0.636 0.869 -2.165
H -0.706 1.398 -1.104
H 2.596 -0.570 -0.820
H 1.409 -1.980 -0.981

19
product, 113 kJ/mol relative to the reactant
C -1.587 -0.240 1.048
C -0.276 -1.026 1.007
C 0.878 -0.252 0.433
C 1.287 0.993 1.165
C -0.720 0.702 -2.626
S -1.952 -0.250 -3.032
C 1.518 -0.659 -0.665
H -2.380 -0.850 1.480
H -1.496 0.659 1.657
H -1.901 0.051 0.047
H -0.017 -1.332 2.024
H -0.416 -1.938 0.426
H 0.502 1.750 1.126
H 2.193 1.421 0.741
H 1.465 0.776 2.220
H 0.172 0.783 -3.239
H -0.731 1.299 -1.721
H 2.360 -0.106 -1.062
H 1.218 -1.556 -1.191

Changing bonds at start, saddle and product (Å; atoms numbered as listed): C3-C5 1.55, 1.74, 3.58; S6-C7 1.83, 3.44, 4.22


N#CC(=S)C1CCC1 → N#CC(S)=C1CCC1 ([1,3] hydrogen shift)

15
reactant, positions in Å
N 0.119 -0.224 3.122
C -0.506 -0.502 2.186
C -1.248 -0.818 0.990
S -2.641 -1.642 1.109
C -0.639 -0.329 -0.279
C 0.841 -0.689 -0.583
C 1.004 0.718 -1.197
C -0.222 1.165 -0.374
H -1.288 -0.610 -1.105
H 1.413 -0.783 0.340
H 1.013 -1.560 -1.209
H 1.943 1.237 -1.027
H 0.784 0.711 -2.262
H 0.079 1.543 0.602
H -0.939 1.846 -0.825

15
transition state, 255 kJ/mol above the reactant
N 0.448 -1.759 3.110
C -0.191 -1.367 2.223
C -0.934 -0.863 1.116
S -2.630 -0.961 0.961
C -0.363 -0.331 -0.047
C 1.084 -0.373 -0.517
C 0.865 0.971 -1.250
C -0.505 1.145 -0.556
H -1.725 -0.670 -0.449
H 1.788 -0.313 0.316
H 1.354 -1.223 -1.141
H 1.593 1.751 -1.047
H 0.767 0.845 -2.325
H -0.486 1.836 0.287
H -1.353 1.380 -1.193

15
product, -2 kJ/mol relative to the reactant
N 0.270 -2.609 2.523
C -0.250 -1.815 1.858
C -0.883 -0.834 1.034
S -2.615 -0.632 1.309
C -0.159 -0.156 0.138
C 1.306 -0.180 -0.236
C 1.017 0.986 -1.226
C -0.492 0.930 -0.855
H -2.772 0.309 0.370
H 1.989 0.051 0.579
H 1.626 -1.109 -0.704
H 1.499 1.920 -0.954
H 1.234 0.762 -2.266
H -0.905 1.839 -0.417
H -1.149 0.603 -1.663

Changing bonds at start, saddle and product (Å; atoms numbered as listed): C5-H9 1.09, 1.46, 2.66; S4-H9 2.79, 1.70, 1.34